Isomers by computed energy, kcal/mol (electronic energies, gas phase; best shapes found; machine-learned potential)

isomer,energy
CN(C)C(=O)CN,0.0
C/N=C(\CN)OC,19.3 ± 0.5
CNC1(OC)CN1,40.8 ± 0.5

isomer,energy
C=C1N=C1C=C=COC,0.0
C=C1NC1C=C=C1CO1,11.2 ± 0.6
C=C1N/C1=C\C#COC,11.4 ± 0.6
C=C1[C@@H]2[C@H](C#COC)N12,21.4 ± 0.6

isomer,energy
CC(=S)OC=C=C=C=N,0.0
CC(=S)OC#CC=C=N,2.8 ± 0.7
CC(=S)OC#CC#CN,10.9 ± 0.7

isomer,energy
COC1=NCCCCC1,0.0
C=C(OC)N1CCCC1,17.8 ± 0.6
C=CCC/N=C(\C)OC,18.7 ± 0.6
C=CCC(C)(N=C)OC,31.4 ± 0.6

isomer,energy
CC#CC#CC(C)=O,0.0
CC#CC#CCC=O,4.9 ± 0.3
CC#CC=C=CC=O,5.2 ± 0.3
CC#CC#CC1CO1,28.4 ± 0.3

isomer,energy
CNC1N=CCCS1,0.0
CN/C=N/C=C\CS,2.9 ± 0.6
CN/C=N/C1CCS1,3.1 ± 0.6
CN/C=N/CCC=S,7.8 ± 0.6
C/N=C\SCCC=N,7.9 ± 0.6
C/N=C\N=C/CCS,12.7 ± 0.6

isomer,energy
CO/C(CC(C)C)=N/C[N+](=O)[O-],0.0
COC1=NCN(OCC(C)C)O1,6.6 ± 0.8
CO/C(CC(C)C)=N/C=[N+](\[O-])O,8.4 ± 0.8

isomer,energy
C/C(=C\C=S)CN,0.0
C/C(=C/C=S)CN,0.5 ± 0.5
C/C(=C\N)CC=S,0.7 ± 0.5
CC1(CN)C=CS1,4.3 ± 0.5

isomer,energy
CO/C(Cc1cccs1)=N\CC(F)F,0.0
CO/C(=C\c1cccs1)NCC(F)F,5.2 ± 1.0
CO[C@@]1(/N=C/C(F)F)C[C@]12CC=CS2,37.9 ± 1.0
CO/C(CC#CCC=S)=N\CC(F)F,52.0 ± 1.0
CO/C(=C\C1C=CC=[S+]1)[N-]CC(F)F,65.9 ± 2.2

isomer,energy
C=CC=C=C=NC=C,0.0
C=C=N[C]/C=C\C=C,22.6 ± 0.6
C=C=N[C]C1=CC1C,56.7 ± 0.6